Calculated reactions, lowest barriers found (gas phase, no zero-point energy; reactants and products apart; closed-shell steps only; machine-learned potential)

reaction, barrier, reaction energy (kcal/mol)
C=C1C2=NC12Br.S=CC1=CCC1>>Br[C@]12N=C1[C@]21CSC=C2CC[C@@H]21  9 ± 1  -47 ± 1
C=C1C2=NC12Br.S=CC1=CCC1>>Br[C@]12N=C1[C@]21CSC=C2CC[C@H]21  9 ± 1  -49 ± 1
C=C1C2=NC12Br.S=CC1=CCC1>>S=C[C@]12CC[C@H]1N1C3=C(C2)[C@]31Br  28 ± 2  7 ± 1
C=C1C2=NC12Br.S=CC1=CCC1>>CC1=C2N(S/C=C3/C=CC3)C12Br  34 ± 1  -12 ± 1
C=C1C2=NC12Br.S=CC1=CCC1>>CC1=C(C2CCC2=C=S)N=C1Br  36 ± 2  -49 ± 1
CC(C)C(C)(Cl)C(=N)S>>CC(C)C(C)(Cl)C(N)=S  30 ± 1  -11 ± 1
CC(C)C(C)(Cl)C(=N)S>>C=C(C(=N)S)C(C)C.Cl  49 ± 1  19 ± 1
CC(C)C(C)(Cl)C(=N)S>>CC(C)=C(C)C(=N)S.Cl  50 ± 1  17 ± 1
CC(C)C(C)(Cl)C(=N)S>>CC(C)C(C)(Cl)C#N.S  58 ± 1  8 ± 1
CC(C)C(C)(Cl)C(=N)S>>CC(C)C(C)Cl.N=C=S  79 ± 1  5 ± 1
N=C1CC1(N)F.[S-][N+]#CC1=NC1>>N[C@]1(F)C[C@]12NC(C1=NC1)=NS2  9 ± 1  -62 ± 1
CSCN(N(C)[SiH3])C(C)(N)N>>CSCN(C(C)=N)N(C)[SiH3].N  55 ± 1  4 ± 1
CSCN(N(C)[SiH3])C(C)(N)N>>CSC[NH+](N(C)[SiH2-])C(C)(N)N  58 ± 1  43 ± 1
CSCN(N(C)[SiH3])C(C)(N)N>>C=C(N)N(CSC)N(C)[SiH3].N  75 ± 1  15 ± 1
N/C=C(/Cl)C1CCC1>>CCC/C=C(\Cl)C=N  50 ± 1  -12 ± 1
N/C=C(/Cl)C1CCC1>>N=CC(Cl)C1CCC1  87 ± 1  -3 ± 1
C=C(N)C#CC(=C)S>>C=C(N)C#CC(C)=S  55 ± 1  -5 ± 1
C=C(N)C#CC(=C)S>>C=C(S)C#CC(C)=N  65 ± 1  -3 ± 1
C=C(N)C#CC(=C)S>>NC1=C=C=C(S)CC1  72 ± 1  29 ± 1
C=C(N)C#CC(=C)S>>CC(N)=C=C1C=C1S  75 ± 1  35 ± 1
C=C(N)C#CC(=C)S>>CC(S)=C=C1C=C1N  81 ± 1  32 ± 1
C=C(N)C#CC(=C)S>>C#CC(=C)S.C=C=N  95 ± 1  33 ± 1
CC(C)/C(=C\F)CF>>C=C(C(C)C)C(F)F  61 ± 1  -8 ± 1
CC(C)/C(=C\F)CF>>CC1(C)[C@H](F)[C@H]1CF  79 ± 2  7 ± 1
CC(C)/C(=C\F)CF>>CC1CC1(CF)CF  91 ± 2  5 ± 1
CC(C)/C(=C\F)CF>>CC(C)C/C(F)=C\F  111 ± 1  2 ± 1
CC(C)/C(=C\F)CF>>CC(C)/C(F)=C\CF  112 ± 1  -2 ± 1
CCN(C)/N=C(\F)Cl>>C/N=N/C(F)Cl.C=C  57 ± 1  21 ± 1
CCN(C)/N=C(\F)Cl>>C/C=N/C.N=C(F)Cl  65 ± 1  -10 ± 1